Calculated start, saddle point and product (electronic energies, gas phase; from a machine-learned potential, ±3 kJ/mol)

CC(C)=C=C=NC=N → CC1=C([C]NC=N)C1

Reactant (Å):
C -2.180 -1.323 0.682
C -1.191 -0.580 -0.167
C -1.554 -0.410 -1.611
C -0.061 -0.103 0.336
C 0.999 0.327 0.880
N 2.022 0.723 1.474
C 2.978 1.428 0.719
N 4.034 1.844 1.286
H -3.146 -0.815 0.655
H -1.846 -1.402 1.710
H -2.335 -2.325 0.277
H -0.792 0.139 -2.156
H -2.505 0.119 -1.694
H -1.692 -1.387 -2.076
H 2.738 1.571 -0.338
H 4.611 2.328 0.603

Transition state (Å), 319 kJ/mol above it:
C -0.989 -0.633 0.472
C -1.198 -0.361 -1.030
C -2.254 -0.685 -2.007
C -0.063 0.198 -0.818
C 1.168 0.780 -0.513
N 1.373 0.562 0.760
C 2.537 1.021 1.390
N 2.706 0.788 2.627
H -1.734 -0.124 1.077
H 0.193 -0.137 1.015
H -0.887 -1.696 0.674
H -2.004 -0.299 -2.991
H -3.201 -0.258 -1.680
H -2.382 -1.766 -2.064
H 3.225 1.560 0.739
H 3.593 1.184 2.928

Product (Å), at 159 kJ/mol:
C -1.436 -0.870 0.478
C -1.403 -0.483 -0.978
C -2.162 -0.578 -2.235
C -0.365 -0.097 -0.296
C 0.907 0.574 -0.255
N 1.395 0.514 0.975
C 2.626 1.085 1.317
N 3.040 0.994 2.509
H -2.110 -0.337 1.143
H 0.911 0.054 1.747
H -1.265 -1.909 0.745
H -1.637 -0.086 -3.048
H -3.144 -0.120 -2.109
H -2.326 -1.625 -2.490
H 3.109 1.565 0.470
H 3.940 1.452 2.605

Bond lengths, start to saddle to product (Å; atoms in order): C1-H10 1.09, 1.39, 2.82; C1-C4 2.47, 1.79, 1.53; N6-H10 4.42, 1.40, 1.02


Nc1ccc(C2CCC2=O)cc1 → C=C=O.C=Cc1ccc(N)cc1 (retro-[2+2] cycloaddition)

Reactant (Å):
O -0.816 -2.989 0.571
C -1.546 -2.044 0.474
C -1.373 -0.538 0.732
C -2.667 -0.328 -0.101
C -2.961 -1.851 -0.062
C -0.084 0.116 0.338
C 1.133 -0.443 0.731
C 2.336 0.150 0.384
C 2.360 1.325 -0.371
N 3.571 1.960 -0.661
C 1.147 1.884 -0.770
C -0.056 1.283 -0.419
H -1.586 -0.369 1.793
H -2.445 0.013 -1.110
H -3.419 0.318 0.343
H -3.180 -2.350 -1.003
H -3.706 -2.136 0.679
H 1.136 -1.360 1.304
H 3.270 -0.297 0.702
H 4.364 1.342 -0.681
H 3.544 2.541 -1.483
H 1.143 2.797 -1.352
H -0.983 1.741 -0.738

Transition state (Å), 222 kJ/mol above it:
O -0.852 -2.179 -0.869
C -1.731 -1.803 -0.135
C -1.552 -0.183 0.555
C -2.620 0.066 -0.335
C -2.988 -2.270 0.230
C -0.174 0.296 0.286
C 0.912 -0.355 0.872
C 2.208 0.071 0.644
C 2.459 1.166 -0.188
N 3.763 1.631 -0.374
C 1.378 1.821 -0.775
C 0.080 1.388 -0.539
H -1.820 -0.240 1.604
H -2.410 0.219 -1.385
H -3.637 0.197 -0.008
H -3.280 -3.276 -0.044
H -3.511 -1.788 1.039
H 0.738 -1.220 1.498
H 3.038 -0.448 1.107
H 4.472 0.928 -0.250
H 3.901 2.139 -1.232
H 1.553 2.681 -1.410
H -0.743 1.922 -0.994

Product (Å), at 77 kJ/mol:
O 2.176 -1.288 -2.640
C 1.182 -1.671 -2.173
C -2.421 0.227 1.312
C -3.515 0.568 0.620
C 0.057 -2.080 -1.643
C -1.030 0.446 0.905
C -0.000 -0.228 1.568
C 1.324 -0.088 1.186
C 1.668 0.741 0.118
N 2.999 0.921 -0.253
C 0.649 1.449 -0.531
C -0.671 1.301 -0.143
H -2.553 -0.274 2.266
H -3.457 1.048 -0.347
H -4.500 0.370 1.016
H -0.247 -3.100 -1.781
H -0.506 -1.381 -1.049
H -0.246 -0.884 2.391
H 2.100 -0.628 1.712
H 3.591 0.136 -0.029
H 3.116 1.186 -1.217
H 0.902 2.123 -1.340
H -1.434 1.873 -0.653

Changing bonds at start, saddle and product (Å; atoms numbered as listed): C2-C3 1.54, 1.77, 5.36; C4-C5 1.55, 2.43, 4.99


CC#CC1NCNB1[SiH3] → C=NC(C#CC)B(N)[SiH3]

Reactant (Å):
C -0.119 3.574 -0.919
C 0.213 2.158 -0.782
C 0.499 0.991 -0.671
C 0.788 -0.428 -0.509
N 0.346 -1.217 -1.698
C -0.044 -2.525 -1.208
N -0.432 -2.327 0.200
B 0.040 -1.134 0.723
Si -0.194 -0.501 2.608
H -0.282 4.027 0.058
H -1.027 3.699 -1.505
H 0.684 4.115 -1.417
H 1.870 -0.556 -0.391
H -0.477 -0.753 -2.062
H -0.860 -2.932 -1.802
H 0.802 -3.213 -1.256
H -0.887 -3.077 0.695
H 1.093 -0.064 3.195
H -0.746 -1.569 3.475
H -1.124 0.648 2.662

Transition state (Å), 213 kJ/mol above it:
C -0.005 3.439 -0.665
C 0.229 2.000 -0.615
C 0.426 0.810 -0.560
C 0.607 -0.622 -0.399
N 0.184 -1.333 -1.589
C 0.765 -2.337 -2.107
N -1.176 -2.288 0.330
B -0.410 -1.261 0.778
Si -0.343 -0.352 2.575
H -0.112 3.837 0.341
H -0.919 3.656 -1.213
H 0.820 3.954 -1.154
H 1.649 -0.879 -0.206
H -0.810 -1.218 -1.776
H 0.235 -2.943 -2.825
H 1.776 -2.572 -1.807
H -1.797 -2.681 1.030
H 1.016 0.132 2.941
H -0.771 -1.271 3.659
H -1.223 0.842 2.661

Product (Å), at 27 kJ/mol:
C -0.007 3.356 -0.993
C 0.178 1.921 -0.798
C 0.349 0.735 -0.650
C 0.518 -0.699 -0.410
N 0.217 -1.459 -1.625
C 1.166 -2.140 -2.116
N -1.508 -1.976 0.482
B -0.481 -1.096 0.778
Si -0.283 -0.298 2.619
H -0.154 3.857 -0.039
H -0.879 3.549 -1.615
H 0.863 3.794 -1.479
H 1.556 -0.874 -0.087
H -1.633 -2.324 -0.457
H 0.980 -2.741 -3.000
H 2.174 -2.149 -1.693
H -2.200 -2.279 1.143
H 1.137 -0.194 3.029
H -0.985 -1.127 3.629
H -0.867 1.060 2.682

Changing bonds at start, saddle and product (Å; atoms numbered as listed): N5-H14 1.01, 1.02, 2.35; C6-N7 1.47, 3.12, 3.73; N7-H14 2.76, 2.39, 1.01